Computed activation energies (gas phase, electronic energies; relative to separate molecules; closed-shell steps only)

CCC(=S)C(S)ON
1. CC[C@@]1(S)S[C@@H]1ON; barrier 33.0 ± 0.6 kcal/mol
2. CC/C(S)=C/S.N=O; barrier 38.0 ± 0.6 kcal/mol
3. CCC(=S)C=S.NO; barrier 42.5 ± 0.6 kcal/mol
4. CC/C(S)=C(\S)ON; barrier 47.3 ± 0.6 kcal/mol
5. CC/C(S)=C(/S)ON; barrier 60.9 ± 0.6 kcal/mol  ([1,3] hydrogen shift)
C=CNCC(C)(C)C=C
1. C=C1CCNCC1(C)C; barrier 62.3 ± 2.1 kcal/mol
2. C=CC(C)(C)C/N=C/C; barrier 64.2 ± 0.6 kcal/mol  ([1,3] hydrogen shift)
3. CC1(C)CC1CCC=N; barrier 68.8 ± 0.7 kcal/mol
4. C=CC(C)C.C=CN=C; barrier 100.3 ± 0.6 kcal/mol
C=C1CCPO1.NCC1=CC1=O
1. NCC1(CC2=CCPO2)CC1=O; barrier 21.4 ± 0.8 kcal/mol  (addition)
2. C=C1CC=PO1.NCC1CC1=O; barrier 31.8 ± 0.8 kcal/mol
3. CC1(NCC2=CC2=O)CCPO1; barrier 50.6 ± 0.9 kcal/mol  (addition)
4. C=C1CCP(OC2C=C2CN)O1; barrier 53.5 ± 0.9 kcal/mol  (addition)
5. C=C=CCPO.NCC1=CC1=O; barrier 72.0 ± 0.9 kcal/mol